Easiest reactions found, calculated (gas phase, no zero-point energy; products apart; closed-shell steps only; from a machine-learned potential)

Start: CCO[C@H]1CCO[C@]1(C)F

| product | barrier (kJ/mol) | reaction energy (kJ/mol) |
|---|---|---|
| C=C1OCCC1OCC.F | 210 ± 3 | 90 ± 3 |
| C=C(F)C(CCO)OCC | 320 ± 3 | 93 ± 3 |
| C=C[C@H](OCC)[C@](C)(O)F | 366 ± 3 | 44 ± 3 |

Start: C=C1CNC(CC)=NN1

| product | barrier (kJ/mol) | reaction energy (kJ/mol) |
|---|---|---|
| CCC1=NCC(=N)CN1 | 227 ± 9 | -79 ± 3 |
| CCC1=NN=C(C)CN1 | 257 ± 3 | -19 ± 3 |
| C=C1CNC(CC)=[NH+][N-]1 | 265 ± 3 | 88 ± 3 |
| C=C1[CH-]NC(CC)=N[NH2+]1 | 336 ± 3 | 218 ± 3 |